Calculated reactions, lowest barriers found (electronic energies, gas phase; relative to the pair in contact; ±0.7 kcal/mol)

reaction, reaction energy, barrier (kcal/mol)
C1=C(C2CO2)CC1.[CH2-]C#N>>N#CCCC([O-])C1=CCC1  -38.9  11.1
C1=C(C2CO2)CC1.[CH2-]C#N>>N#CCCO[CH-]C1=CCC1  -11.3  47.8